Calculated reaction energies (gas phase, no zero-point energy; relative to the pair in contact; ±0.4 kcal/mol)

reaction, reaction energy (kcal/mol)
N.N#C/[C-]=C\F>>N#CC(N)[CH-]F,19.4